Ring closure (ring of 4), calculated barrier and reaction energy (gas phase, no zero-point energy; closed-shell steps only; from a machine-learned potential)

barrier, reaction energy in kJ/mol
C/C=C(\N=C=C=S)C(C)C → CC(C)C1=NC(=C=S)C1C: 137 ± 9, -36 ± 9
C/C=C(/CC)C(F)=S → CCC1=C(F)SC1C: 163 ± 2, 30 ± 2
C=C(C)C(=C)C(O)CC → CCC(O)C1=C(C)CC1: 188 ± 2, 28 ± 2
C#CC1NCN(C)S1 → CN1C[NH+]2C=[C-]C2S1: 254 ± 2, 242 ± 2
C=C(C)/C(=C/O)OC=O → CC1=C(OC=O)C(O)C1: 144 ± 2, 26 ± 2
C#COC1=C(C=C)BOC1 → C#COC12CC=C1BOC2: 238 ± 3, 100 ± 3